Calculated reactions, lowest barriers found (electronic energies, gas phase; products apart; closed-shell steps only; machine-learned potential, ±3 kJ/mol)

product, barrier, reaction energy (kJ/mol)

Reactions of CSCOC(=O)/C=C\S
CSCO/C(O)=C/C=S	37	34
CSCO.O=C=CC=S	141	141

* * *

Reactions of Cc1ccc(COC(=O)/C=C\[SiH3])cc1
C=C1C=CC(C)=CC1OC(=O)/C=C\[SiH3]	236	121

* * *

Reactions of COC(=O)/C=C/C(F)F
COC1=CC(C(F)F)O1	273	168
C=O.O=C=CCC(F)F	295	141
COC(O)=C=CC(F)F	310	176
COC(=O)C=C=CF.F	344	153
CO.O=C=C=CC(F)F	345	249
CO/C(O)=C/C=C(F)F	347	102
CO.O=C=CC=C(F)F	406	185
C=O.O[C]/C=C/C(F)F	443	364
C/C(=C\C(=O)O)C(F)F	484	-52

* * *

Reactions of COCOC(=O)/C=C/N
COCOC(=O)CC=N	266	21
COC=O.NCC=C=O	283	90
COCO.NC=C=C=O	311	184
COCO.N=CC=C=O	345	155

* * *

Reactions of CP(C)/C=C/C(=O)OCF
CP(C)CC=C=O.O=CF	264	84
CP1CC1/C=C(\O)OCF	284	126
CP(C)C=C=C(O)OCF	339	180
CP(C)/C=C/[C]O.O=CF	421	297

* * *

Reactions of O=C(O)CCOC(=O)/C=C/c1cccs1
OC1=CCOC(O)(/C=C/c2cccs2)O1	229	155

* * *

Reactions of CC(C)(C)COC(=O)/C=C/Br
Br.C#CC(=O)OCC(C)(C)C	340	157
CC(C)(C)CO.O=C=C=CBr	340	229

* * *

Reactions of C=CC(=O)OCc1ccncc1
O=C1OCC2=C[C@@H]3N=C[C@H]2C[C@H]13	246	158
C=CC(=O)OC1C=NC=CC1=C	251	127
C=C=C(O)OCc1ccncc1	327	184
C=C=C1OC[C@@H]2C=CN=C[C@H]2O1	468	295